Lowest calculated barriers found (electronic energies, gas phase; reactants and products apart; closed-shell steps only)

# O=CSC1=NC1
1. S=C1CN1.[C-]#[O+]; reaction energy -1.0 ± 0.4 kcal/mol   barrier 28.9 ± 0.4 kcal/mol  (loss of carbon monoxide)
2. N#CCOC=S; reaction energy -26.1 ± 0.4 kcal/mol   barrier 32.9 ± 0.4 kcal/mol
3. C=C=NSC=O; reaction energy -6.6 ± 0.4 kcal/mol   barrier 44.0 ± 2.1 kcal/mol
4. N#CCSC=O; reaction energy -39.3 ± 0.4 kcal/mol   barrier 46.3 ± 2.1 kcal/mol


# O=C=CC(F)=S.O[C@@H]1C[C@@]1(O)S
1. O=C(/C=C(/F)S)O[C@@]1(S)C[C@H]1O; reaction energy -28.9 ± 0.8 kcal/mol   barrier 0.1 ± 0.8 kcal/mol  (addition)
2. O=C(CC(F)=S)S[C@]1(O)C[C@H]1O; reaction energy -26.7 ± 0.8 kcal/mol   barrier 31.8 ± 0.9 kcal/mol  (addition)
3. O=C=C[C@](F)(S)O[C@@]1(S)C[C@H]1O; reaction energy -2.6 ± 0.8 kcal/mol   barrier 32.9 ± 0.8 kcal/mol  (addition)
4. O/C(=C\C(F)=S)O[C@@H]1C[C@@]1(O)S; reaction energy -26.1 ± 0.8 kcal/mol   barrier 35.0 ± 0.9 kcal/mol  (addition)
5. F.O=C=CC(=S)O[C@@]1(S)C[C@H]1O; reaction energy -9.8 ± 0.8 kcal/mol   barrier 40.5 ± 0.9 kcal/mol


# C=C=C(CS)C(C)OP
1. C=S.CC#CC(C)OP; reaction energy 27.5 ± 0.6 kcal/mol   barrier 41.0 ± 0.6 kcal/mol
2. C#CC(=C)C(C)OP.S; reaction energy 18.9 ± 0.6 kcal/mol   barrier 63.1 ± 0.7 kcal/mol  (loss of hydrogen sulfide)


# C=C1CSNB(C)C1
1. C=C(C=S)CB(C)N; reaction energy -3.5 ± 0.6 kcal/mol   barrier 66.6 ± 0.6 kcal/mol
2. C=C(C)CS1#[N+][B-]=1C; reaction energy 33.4 ± 0.6 kcal/mol   barrier 90.5 ± 0.6 kcal/mol


# COOCC1CCC1
1. CO.O=CC1CCC1; reaction energy -48.8 ± 0.3 kcal/mol   barrier 40.8 ± 2.0 kcal/mol  (loss of methanol)
2. C=C1CCC1.COO; reaction energy 19.4 ± 0.3 kcal/mol   barrier 67.1 ± 0.4 kcal/mol


# C=NOC(=S)C1CCN1O
1. C#N.O=C(S)C1CCN1O; reaction energy -36.5 ± 0.7 kcal/mol   barrier 30.9 ± 0.7 kcal/mol  (loss of hydrogen cyanide)
2. C=NO/C(S)=C/CCN=O; reaction energy 9.6 ± 0.7 kcal/mol   barrier 33.7 ± 0.7 kcal/mol
3. C=NO[C@@]1(S)ON2CC[C@H]21; reaction energy 17.4 ± 0.7 kcal/mol   barrier 53.9 ± 0.7 kcal/mol
4. C=NOC(=S)C(CC)N=O; reaction energy -0.1 ± 0.7 kcal/mol   barrier 95.5 ± 0.7 kcal/mol


# BrCCC1=C2[CH-][NH+]21
1. N=CC#CCCBr; reaction energy -94.2 ± 0.5 kcal/mol   barrier 7.7 ± 0.5 kcal/mol
2. C#CC(=N)CCBr; reaction energy -94.6 ± 0.5 kcal/mol   barrier 12.7 ± 0.5 kcal/mol


# C/N=C(\C)N(OC)C(C)=O
1. C=C([O-])/[N+](OC)=C(/C)NC; reaction energy 29.6 ± 0.7 kcal/mol   barrier 35.0 ± 0.7 kcal/mol  ([1,5] hydrogen shift)
2. C=O.CN/C(C)=N\C(C)=O; reaction energy -25.8 ± 0.7 kcal/mol   barrier 41.7 ± 0.7 kcal/mol  (loss of formaldehyde)
3. C=O.CN/C(C)=N/C(C)=O; reaction energy -29.5 ± 0.7 kcal/mol   barrier 44.2 ± 0.7 kcal/mol  (loss of formaldehyde)
4. C/N=C(C)/N=C(\C)O.C=O; reaction energy -16.7 ± 0.7 kcal/mol   barrier 52.0 ± 0.7 kcal/mol  (loss of formaldehyde)
5. C/N=C(C)/N=C(/C)O.C=O; reaction energy -24.8 ± 0.7 kcal/mol   barrier 54.3 ± 0.7 kcal/mol  (loss of formaldehyde)
6. C=C(O)N(OC)/C(C)=N/C; reaction energy 22.8 ± 0.7 kcal/mol   barrier 69.8 ± 0.7 kcal/mol  ([1,3] hydrogen shift)


# C=C=C(CN)CO
1. C=N.CC#CCO; reaction energy 24.4 ± 0.5 kcal/mol   barrier 52.6 ± 0.5 kcal/mol
2. C=C(O)C(=C)CN; reaction energy -16.6 ± 0.5 kcal/mol   barrier 67.4 ± 0.5 kcal/mol  ([1,3] shift of a group)
3. C=CC1(CN)CO1; reaction energy -0.6 ± 0.5 kcal/mol   barrier 71.2 ± 0.5 kcal/mol
4. C#CC(=C)CN.O; reaction energy 12.6 ± 0.5 kcal/mol   barrier 73.7 ± 0.5 kcal/mol  (loss of water)
5. C=C=CCO.C=N; reaction energy 25.9 ± 0.5 kcal/mol   barrier 77.0 ± 0.5 kcal/mol
6. C=C=CCN.C=O; reaction energy 22.3 ± 0.5 kcal/mol   barrier 77.5 ± 0.5 kcal/mol  (loss of formaldehyde)
7. CC1=C(CN)CO1; reaction energy -1.4 ± 0.5 kcal/mol   barrier 79.8 ± 0.6 kcal/mol


# O/C=C/C(O)=S.OC1=CCSC1
1. O=C[C@@H](C(O)=S)[C@H]1CSC[C@@H]1O; reaction energy -21.1 ± 0.8 kcal/mol   barrier 33.2 ± 0.8 kcal/mol  (addition)


# CC1(Br)CN=C1F
1. C=N/C(F)=C(\C)Br; reaction energy 0.3 ± 0.5 kcal/mol   barrier 38.7 ± 0.5 kcal/mol  (ring opening)
2. CC1(CBr)N=C1F; reaction energy 18.9 ± 0.5 kcal/mol   barrier 58.3 ± 2.1 kcal/mol
3. Br.C=C1CN=C1F; reaction energy 22.4 ± 0.5 kcal/mol   barrier 58.9 ± 0.5 kcal/mol  (loss of hydrogen bromide)
4. CC1=C(F)N(Br)C1; reaction energy 29.5 ± 0.5 kcal/mol   barrier 60.1 ± 2.1 kcal/mol  ([1,3] shift of a group)


# C=C=NC(P)(Cl)OCC
1. C=C=NC(=P)OCC.Cl; reaction energy 10.5 ± 0.6 kcal/mol   barrier 29.6 ± 0.6 kcal/mol  (loss of hydrogen chloride)
2. CC#N.CCOC(=P)Cl; reaction energy -12.4 ± 0.6 kcal/mol   barrier 33.1 ± 0.7 kcal/mol
3. C=C/N=C(/P)Cl.CC=O; reaction energy -4.7 ± 0.6 kcal/mol   barrier 41.1 ± 0.6 kcal/mol  (loss of acetaldehyde)
4. C#C/N=C(/P)OCC.Cl; reaction energy 21.1 ± 0.6 kcal/mol   barrier 41.6 ± 0.6 kcal/mol  (loss of hydrogen chloride)
5. C=C/N=C(\P)Cl.CC=O; reaction energy -1.2 ± 0.6 kcal/mol   barrier 46.5 ± 0.6 kcal/mol  (loss of acetaldehyde)
6. C=C=N.CCOC(=P)Cl; reaction energy 15.5 ± 0.6 kcal/mol   barrier 55.2 ± 2.1 kcal/mol